Calculated reactions (gas phase, no zero-point energy; relative to separate molecules; closed-shell steps only)

reaction, barrier (kcal/mol)
CC(=O)c1ccc(N)cc1 >> CC(=O)C1=CCC(=N)C=C1  82 ± 1
CC(=O)CN.Oc1ccccc1 >> C[C@](O)(CN)[C@H]1C=CC=CC1=O  25 ± 1
CC(=O)CN.Oc1ccccc1 >> CC(O)(CN)Oc1ccccc1  36 ± 1
CC(=O)CN.Oc1ccccc1 >> C[C@H](CN)O[C@H]1C=CC=CC1=O  63 ± 1
CC(=O)CN.Oc1ccccc1 >> C[C@](O)(CN)[C@H]1C=C=CC=C1O  100 ± 1
O=CCC1CC1.c1ccoc1 >> C1=CC(O/C=C/C2CC2)CO1  44 ± 1
O=CCC1CC1.c1ccoc1 >> C1=COC(O/C=C/C2CC2)C1  46 ± 1
O=CCC1CC1.c1ccoc1 >> O=C(CC1CC1)C1C=CCO1  48 ± 1
O=CCC1CC1.c1ccoc1 >> O=CCC1(C2C=CCO2)CC1  64 ± 1
O=CCC1CC1.c1ccoc1 >> O=CC[C@H]1C[C@H]1[C@@H]1C=CCO1  69 ± 1
O=CCC1CC1.c1ccoc1 >> O=CC[C@@H]1C[C@@H]2C=C[C@H](C1)O2  71 ± 1
CCC/C=C/O[N+](=O)[O-] >> CCCC(C=O)ON=O  20 ± 2
CCC/C=C/O[N+](=O)[O-] >> CCCC=C=O.O=NO  50 ± 2
CCC/C=C/O[N+](=O)[O-] >> C#CCCC.O=[N+]([O-])O  58 ± 1
CC(=O)C(C)=O.O=NC1C=CO1 >> CC(=O)C(=O)[C@H]1O[C@H](N=O)[C@H]1C  68 ± 1
CNC.COCC=O >> COCC(O)N(C)C  19 ± 1
CNC.COCC=O >> CN(C)C=O.COC  63 ± 1
CNC.COCC=O >> CNCC=O.COC  87 ± 1
C=CO.CC(=O)C1CO1 >> C[C@](O)(CC=O)[C@H]1CO1  16 ± 1
C=CO.CC(=O)C1CO1 >> C[C@](O)(CC=O)[C@@H]1CO1  18 ± 1
C=CO.CC(=O)C1CO1 >> C=C(O[C@H](C)O)[C@H]1CO1  38 ± 1
C=CO.CC(=O)C1CO1 >> C=COC(CO)C(C)=O  47 ± 1
C=CO.CC(=O)C1CO1 >> C/C(OC(C)O)=C1/CO1  48 ± 1
C=CO.CC(=O)C1CO1 >> C=C(OCCO)C1CO1  50 ± 1
C=CO.CC(=O)C1CO1 >> C[C@H](OCC=O)[C@@H]1CO1  51 ± 1
C#COCCS.Cc1nsc(C(=O)Cl)n1 >> Cc1nsc(C(=O)/C(=C\Cl)OCCS)n1  42 ± 1
C#COCCS.Cc1nsc(C(=O)Cl)n1 >> C#COCCSC(=O)Cl.Cc1ncsn1  75 ± 1
CC#CCC(=O)C(C)(C)C >> Cc1ccc(C(C)(C)C)o1  58 ± 1
CC#CCC(=O)C(C)(C)C >> CC1=C=CC(C(C)(C)C)O1  63 ± 1
CC#CCC(=O)C(C)(C)C >> CC#C/C=C(\O)C(C)(C)C  67 ± 1
C=P(C)(C)C.O=CCCl >> CP1(C)(C)CC(CCl)O1  -7 ± 1
C=P(C)(C)C.O=CCCl >> CP(C)(C)(C)O/C=C\Cl  8 ± 1
O=C(O)C/C=C/Oc1ccccc1 >> O[C@H]1C=C[C@@H](Oc2ccccc2)O1  72 ± 1
O=C(O)C/C=C/Oc1ccccc1 >> C/C=C/Oc1ccccc1.O=C=O  78 ± 1
CN(C)CC(=O)CN >> CN(C)CC1(O)CN1  62 ± 1
CN(C)CC(=O)CN >> C=C(O)CN.C=NC  66 ± 1
CN(C)CC(=O)CN >> CN(C)C/C(O)=C\N  69 ± 1